Loss of hydrogen bromide: 12 computed examples (gas phase, no zero-point energy; products apart; closed-shell steps only; from a machine-learned potential)

barrier, reaction energy in kcal/mol
CO[C@]1([C@@](N)(O)Br)N=C1S → Br.COC1(C(=N)O)N=C1S: 12.1 ± 0.7, 8.9 ± 0.7
COC1=CCC1(S)Br → Br.COC1=CCC1=S: 35.7 ± 0.6, 13.4 ± 0.6
CCOOCC(O)Br → Br.CCOOCC=O: 39.6 ± 0.6, 15.2 ± 0.6
CC[C@](C)(F)[C@H](C)OBr → Br.CCC(C)(F)C(C)=O: 43.6 ± 2.1, -28.9 ± 0.7
C=C(CCF)C(C)Br → Br.C=CC(=C)CCF: 47.4 ± 0.6, 18.7 ± 0.6
CNC(C)OCC(=O)Br → Br.CNC(C)OC=C=O: 48.3 ± 0.7, 39.6 ± 0.7
CC(O)N1CCC/C1=N\Br → Br.CC1ON=C2CCCN21: 53.1 ± 0.7, 28.5 ± 0.7
C=CC(C)=C=C(Br)C(C)OC → Br.C=C=C(C)C#CC(C)OC: 54.3 ± 2.1, 34.3 ± 0.8
C=CC(C)(Br)CCN → Br.C=C=C(C)CCN: 55.1 ± 2.1, 31.1 ± 0.6
C=C(NO)OCBr → Br.O/N=C1\CCO1: 56.0 ± 0.5, 4.0 ± 0.6
N[C@H]1[C@H](Cl)[C@H]1CBr → Br.C=C1[C@@H](N)[C@@H]1Cl: 69.6 ± 0.5, 34.1 ± 0.5
C=C(Br)C(N)(F)CF → Br.C#CC(N)(F)CF: 80.8 ± 0.6, 34.2 ± 0.6